Substituent effects on [R]C#N with furan ([4+2] cycloaddition), computed (electronic energies, gas phase; relative to separate molecules; lowest routes found; ±3 kJ/mol)

R = carboxymethyl: N#CCC(=O)O.c1ccoc1 → O=C(O)CC1=N[C@@H]2C=C[C@H]1O2

| R | barrier (kJ/mol) | reaction energy (kJ/mol) |
|---|---|---|
| fluoro | 91 | -22 |
| carboxymethyl | 135 | +46 |
| ethynyl | 136 | +56 |
| dimethylphosphino | 139 | +73 |
| hydroxymethyl | 142 | +45 |
| cyclopropyl | 144 | +59 |
| silyl | 151 | +98 |